Calculated barriers for different R in [R]C1=CC1 with pyrrole (addition) (gas phase, electronic energies; relative to separate molecules; lowest routes found; machine-learned potential, ±3 kJ/mol)

R = methyl: CC1=CC1.c1cc[nH]c1 → CC1(C2C=CN=C2)CC1

barrier, kJ/mol
COC(=O)C1=CC1.c1cc[nH]c1 → COC(=O)C1(C2C=CN=C2)CC1: 160
C1=CC1.c1cc[nH]c1 → C1=CC(C2CC2)C=N1: 163
CC1=CC1.c1cc[nH]c1 → CC1(C2C=CN=C2)CC1: 166
CC(C)C1=CC1.c1cc[nH]c1 → CC(C)C1(C2C=CN=C2)CC1: 167
[SiH3]C1=CC1.c1cc[nH]c1 → [SiH3]C1(C2C=CN=C2)CC1: 172
O=C(O)CC1=CC1.c1cc[nH]c1 → O=C(O)CC1(C2C=CN=C2)CC1: 175